Calculated start, saddle point and product (gas phase, no zero-point energy; from a machine-learned potential, ±0.8 kcal/mol)

C=C=C(O)C(=C)N(C)CC=O → C=C=C([O-])/C(C)=[N+](\C)CC=O ([1,4] hydrogen shift)

Start (Å)
C 2.4 2.4 -0.2
C 1.4 1.9 -0.8
C 0.3 1.2 -1.3
O -0.3 1.7 -2.4
C -0.1 -0.1 -0.8
C -0.6 -1.0 -1.7
N 0.1 -0.4 0.5
C -0.3 0.6 1.5
C -0.1 -1.8 0.9
C -1.5 -2.2 1.0
O -1.8 -3.3 1.4
H 3.4 2.3 -0.5
H 2.2 3.1 0.6
H -1.1 1.3 -2.5
H -0.5 -0.8 -2.8
H -1.0 -2.0 -1.5
H -0.2 1.6 1.2
H -1.3 0.4 1.9
H 0.4 0.5 2.4
H 0.4 -2.4 0.2
H 0.4 -1.9 1.9
H -2.3 -1.5 0.7

Saddle point (Å), 32.7 kcal/mol above the start
C 2.1 2.7 0.1
C 1.2 2.1 -0.6
C 0.3 1.3 -1.3
O -0.2 1.6 -2.4
C -0.1 -0.0 -0.8
C -0.5 -0.8 -1.9
N -0.1 -0.4 0.4
C -0.0 0.5 1.6
C -0.3 -1.8 0.8
C -1.7 -2.2 1.0
O -2.0 -3.2 1.6
H 3.2 2.6 -0.2
H 1.9 3.4 0.9
H -0.8 0.4 -2.5
H 0.2 -0.9 -2.7
H -1.2 -1.6 -1.8
H -0.3 1.5 1.3
H -0.8 0.1 2.3
H 0.9 0.4 2.1
H 0.1 -2.4 -0.1
H 0.3 -2.1 1.6
H -2.5 -1.5 0.6

Product (Å), 18.1 kcal/mol from the start
C 2.2 2.5 0.0
C 1.3 2.0 -0.7
C 0.1 1.5 -1.2
O -0.7 2.0 -2.1
C -0.1 0.1 -0.9
C -0.4 -0.8 -2.0
N -0.1 -0.3 0.4
C -0.0 0.5 1.5
C -0.3 -1.7 0.7
C -1.8 -2.1 1.0
O -2.1 -3.1 1.6
H 3.3 2.4 -0.2
H 2.0 3.2 0.9
H -0.4 -0.2 -2.9
H 0.4 -1.6 -2.1
H -1.3 -1.3 -1.9
H -0.4 1.5 1.3
H -0.7 0.1 2.3
H 1.0 0.6 1.9
H -0.0 -2.4 -0.1
H 0.3 -2.0 1.6
H -2.5 -1.3 0.7

Changing bonds at start, saddle and product (Å; atoms numbered as listed): O4–H14 0.96, 1.36, 2.40; C6–H14 2.44, 1.32, 1.08